Easiest reactions found, calculated (gas phase, electronic energies; reactants and products apart)

Reactant: C=C=C(C=C)C(C)(C)CN[SiH3]
Product: C=C1CC=C1C(C)(C)CN[SiH3]
Reaction energy: -7.7 ± 0.8 kcal/mol
Barrier: 34.2 ± 0.8 kcal/mol

Reactant: C=C=C(C=C)C(C)(C)CN[SiH3]
Product: C=C=C1CCN([SiH3])CC1(C)C
Reaction energy: -17.0 ± 0.8 kcal/mol
Barrier: 60.8 ± 0.8 kcal/mol

Reactant: C=C=C(C=C)C(C)(C)CN[SiH3]
Product: C=C=C1CCCC1(C)CN[SiH3]
Reaction energy: -17.9 ± 0.8 kcal/mol
Barrier: 103.5 ± 0.8 kcal/mol

Reactant: Brc1ccncn1.NB1CCN1
Product: BrC1=NC(NB2CCN2)N=CC1
Reaction energy: 8.2 ± 0.8 kcal/mol
Barrier: 41.2 ± 0.9 kcal/mol

Reactant: Brc1ccncn1.NB1CCN1
Product: BrC1=NC(NB2CCN2)NC=C1
Reaction energy: 4.1 ± 0.8 kcal/mol
Barrier: 52.0 ± 0.9 kcal/mol

Reactant: Brc1ccncn1.NB1CCN1
Product: NB1NCC[C@@H]2N=CN=C(Br)[C@H]12
Reaction energy: -27.4 ± 0.8 kcal/mol
Barrier: 57.7 ± 0.9 kcal/mol

Reactant: Brc1ccncn1.NB1CCN1
Product: NB1C[C@@H]([C@@H]2C=NCN=C2Br)N1
Reaction energy: 0.3 ± 0.8 kcal/mol
Barrier: 61.8 ± 0.9 kcal/mol

Reactant: Brc1ccncn1.NB1CCN1
Product: NB1C[C@@H]([C@H]2C=NCN=C2Br)N1
Reaction energy: 0.2 ± 0.8 kcal/mol
Barrier: 62.7 ± 0.9 kcal/mol

Reactant: Brc1ccncn1.NB1CCN1
Product: NB1NC[C@@H]1[C@@H]1C=NCN=C1Br
Reaction energy: 3.0 ± 0.9 kcal/mol
Barrier: 65.7 ± 0.9 kcal/mol

Reactant: Brc1ccncn1.NB1CCN1
Product: NB1C[C@@H]([C@H]2C=C(Br)NC=N2)N1
Reaction energy: -1.8 ± 0.8 kcal/mol
Barrier: 72.0 ± 0.9 kcal/mol

Reactant: C=NCCC#CC(C)PCF
Product: C=C=C(CN=C)C(C)PCF
Reaction energy: 2.4 ± 0.8 kcal/mol
Barrier: 34.8 ± 0.8 kcal/mol

Reactant: C=NCCC#CC(C)PCF
Product: C=NCCC=C=CC.FC=P
Reaction energy: 28.3 ± 0.8 kcal/mol
Barrier: 48.8 ± 0.8 kcal/mol

Reactant: C=NCCC#CC(C)PCF
Product: C=NCCC#CC(C)P=C.F
Reaction energy: 10.2 ± 0.8 kcal/mol
Barrier: 55.9 ± 0.8 kcal/mol

Reactant: C=NCCC#CC(C)PCF
Product: CC(PCF)C1=C=CCNC1
Reaction energy: 10.1 ± 0.8 kcal/mol
Barrier: 60.0 ± 0.8 kcal/mol

Reactant: C=NCCC#CC(C)PCF
Product: C=NCCC#CC(C)[PH](=C)F
Reaction energy: -6.0 ± 0.8 kcal/mol
Barrier: 61.1 ± 0.8 kcal/mol

Reactant: C=NCCC#CC(C)PCF
Product: C=NCCC1=CC(C)P1CF
Reaction energy: -17.4 ± 0.8 kcal/mol
Barrier: 61.5 ± 2.1 kcal/mol

Reactant: C=NCCC#CC(C)PCF
Product: C=N[C@@H]1C/C1=C\[C@@H](C)PCF
Reaction energy: 6.9 ± 0.8 kcal/mol
Barrier: 79.8 ± 2.1 kcal/mol

Reactant: CC1=NNC(C)C(Cl)=C1
Product: C/C=C(Cl)\C=C(\C)N=N
Reaction energy: 27.0 ± 0.6 kcal/mol
Barrier: 39.4 ± 0.6 kcal/mol

Reactant: CC1=NNC(C)C(Cl)=C1
Product: CC1=CC(Cl)=C(C)NN1
Reaction energy: 9.1 ± 0.6 kcal/mol
Barrier: 55.1 ± 0.7 kcal/mol

Reactant: CC1=NNC(C)C(Cl)=C1
Product: CC1=NNC(C)(Cl)C=C1
Reaction energy: -7.8 ± 0.6 kcal/mol
Barrier: 65.1 ± 0.7 kcal/mol

Reactant: CC1=NNC(C)C(Cl)=C1
Product: C=C/C(Cl)=C\C(C)N=N
Reaction energy: 27.6 ± 0.6 kcal/mol
Barrier: 72.0 ± 2.1 kcal/mol

Reactant: CC1=NNC(C)C(Cl)=C1
Product: CC1=CC(Cl)=C(C)[NH2+][N-]1
Reaction energy: 29.9 ± 0.6 kcal/mol
Barrier: 73.8 ± 0.6 kcal/mol

Reactant: CC1=NNC(C)C(Cl)=C1
Product: CC1=C[C@@]2(Cl)C[C@H]2NN1
Reaction energy: 24.3 ± 0.6 kcal/mol
Barrier: 75.3 ± 0.6 kcal/mol

Reactant: CC1=NNC(C)C(Cl)=C1
Product: C/C=N/N=C(C)\C=C\Cl
Reaction energy: 14.2 ± 0.6 kcal/mol
Barrier: 75.7 ± 0.7 kcal/mol

Reactant: C/N=c1\sonc1S.O=C1CC=C1Cl
Product: C/N=c1\son(C2(Cl)CCC2=O)c1=S
Reaction energy: -8.0 ± 1.0 kcal/mol
Barrier: 27.9 ± 1.1 kcal/mol

Reactant: C/N=c1\sonc1S.O=C1CC=C1Cl
Product: C=N[C@@]1([C@@]2(Cl)CCC2=O)SON=C1S
Reaction energy: -12.1 ± 1.0 kcal/mol
Barrier: 36.0 ± 1.0 kcal/mol

Reactant: C/N=c1\sonc1S.O=C1CC=C1Cl
Product: C=N[C@@]1([C@H]2CC(=O)[C@@H]2Cl)SON=C1S
Reaction energy: -12.3 ± 1.0 kcal/mol
Barrier: 36.9 ± 1.0 kcal/mol

Reactant: C/N=c1\sonc1S.O=C1CC=C1Cl
Product: C/N=C1\SON([C@@]2(Cl)C=CC2=O)[C@H]1S
Reaction energy: 2.6 ± 1.0 kcal/mol
Barrier: 51.9 ± 1.0 kcal/mol

Reactant: C/N=c1\sonc1S.O=C1CC=C1Cl
Product: C/N=c1\sonc1S[C@@H]1CC(=O)[C@H]1Cl
Reaction energy: -22.5 ± 1.0 kcal/mol
Barrier: 51.9 ± 1.0 kcal/mol

Reactant: C[C@@H](CCl)[C@H]1CN=NC=CO1
Product: C[C@@H](CCl)[C@H]1C=NN=CCO1
Reaction energy: -2.0 ± 0.8 kcal/mol
Barrier: 37.8 ± 0.8 kcal/mol

Reactant: C[C@@H](CCl)[C@H]1CN=NC=CO1
Product: CC1C2C[NH+]([N-]C=CO2)C1Cl
Reaction energy: 22.8 ± 0.8 kcal/mol
Barrier: 50.1 ± 2.2 kcal/mol

Reactant: C[C@@H](CCl)[C@H]1CN=NC=CO1
Product: CC(/C=C/N=N\CC=O)CCl
Reaction energy: 10.1 ± 0.8 kcal/mol
Barrier: 53.1 ± 0.8 kcal/mol

Reactant: C[C@@H](CCl)[C@H]1CN=NC=CO1
Product: C/C(=C\C/N=N\CC=O)CCl
Reaction energy: 11.6 ± 0.8 kcal/mol
Barrier: 58.5 ± 0.8 kcal/mol

Reactant: C[C@@H](CCl)[C@H]1CN=NC=CO1
Product: C/C(=C\C/N=N\C=C/O)CCl
Reaction energy: 8.9 ± 0.8 kcal/mol
Barrier: 66.0 ± 0.8 kcal/mol

Reactant: C[C@@H](CCl)[C@H]1CN=NC=CO1
Product: C[C@H]1[C@@H](Cl)N2C[C@H]1OCC=N2
Reaction energy: 5.2 ± 0.8 kcal/mol
Barrier: 67.0 ± 2.2 kcal/mol

Reactant: C[C@@H](CCl)[C@H]1CN=NC=CO1
Product: C[C@@H](CCl)[C@]12CN1N=CCO2
Reaction energy: 9.7 ± 0.8 kcal/mol
Barrier: 79.3 ± 0.8 kcal/mol

Reactant: CCC1CC/C1=N\ON
Product: CCC1CC/C1=N\[NH2+][O-]
Reaction energy: 5.3 ± 0.6 kcal/mol
Barrier: 26.2 ± 2.1 kcal/mol

Reactant: S=C=C1SNC1=S
Product: N=C1SC(=S)C1=S
Reaction energy: -21.1 ± 0.5 kcal/mol
Barrier: 29.7 ± 2.1 kcal/mol

Reactant: S=C=C1SNC1=S
Product: c1s[nH+][c-]ssc#1
Reaction energy: 37.6 ± 0.5 kcal/mol
Barrier: 39.9 ± 0.6 kcal/mol

Reactant: S=C=C1SNC1=S
Product: S=C=C1S2=NC12S
Reaction energy: 5.5 ± 0.5 kcal/mol
Barrier: 41.0 ± 0.5 kcal/mol